Lowest calculated barriers found (gas phase, electronic energies; relative to the pair in contact; products in contact; machine-learned potential, ±1 kcal/mol)

Reactions of C=[N+]([O-])[O-].CC(Br)Cc1ccccc1

| product | barrier (kcal/mol) | reaction energy (kcal/mol) | kind |
|---|---|---|---|
| CC(Cc1ccccc1)C[N+](=O)[O-].[Br-] | 22.1 | -35.6 | substitution at carbon |
| C=CCc1ccccc1.C[N+](=O)[O-].[Br-] | 28.7 | -17.1 | loss of bromide |